[2+2] cycloaddition, calculated (electronic energies, gas phase; relative to the pair in contact; closed-shell steps only; from a machine-learned potential, ±2 kJ/mol)

(reaction energy, barrier; kJ/mol)
O=CCB(O)O.[C-]#N>>OB(O)CC1N=[C-]O1  212  255
COC(C)=O.[C-]#N>>COC1(C)N=[C-]O1  221  242
C=[NH2+].CSC(C)=O>>CSC1(C)[NH2+]CO1  83  98
CC=O.[CH2-]C#N>>C=C1[N-]C(C)O1  66  148
O=CCO.[C-]#N>>OCC1N=[C-]O1  214  227